Calculated reaction energies (gas phase, no zero-point energy; products apart; ±0.6 kcal/mol)

**CCCC(Cl)(CN)SC**
- CC/C=C(\CN)SC.Cl: ΔE = +19.0 kcal/mol  (loss of hydrogen chloride)
- CCC/C(=C/N)SC.Cl: ΔE = +12.1 kcal/mol  (loss of hydrogen chloride)
- CCC/C(=C\N)SC.Cl: ΔE = +12.9 kcal/mol  (loss of hydrogen chloride)
- CCCC(S)(Cl)CNC: ΔE = +5.6 kcal/mol